Calculated reaction path (gas phase, electronic energies; from a machine-learned potential, ±3 kJ/mol)

C=C(O)C/C(=N\C)SC → C=N[C@@]1(SC)C[C@]1(C)O

20
reactant, positions in Å
C -0.063 -2.852 -0.584
C -0.460 -1.618 -0.894
O -1.788 -1.337 -1.021
C 0.490 -0.479 -1.153
C 0.219 0.680 -0.217
N 0.630 0.837 0.972
C 1.496 -0.182 1.549
S -0.885 1.853 -0.942
C -1.209 2.922 0.462
H -0.785 -3.638 -0.424
H 0.988 -3.077 -0.509
H -1.914 -0.382 -1.082
H 1.512 -0.832 -1.031
H 0.369 -0.138 -2.184
H 2.347 -0.417 0.905
H 0.942 -1.105 1.726
H 1.877 0.185 2.498
H -1.936 3.656 0.127
H -1.604 2.340 1.289
H -0.290 3.410 0.770

20
transition state, 190 kJ/mol above the reactant
C 0.078 -2.129 0.193
C -0.294 -1.254 -0.852
O -1.605 -1.095 -1.133
C 0.716 -0.342 -1.455
C 0.423 0.729 -0.431
N 0.797 0.751 0.818
C 1.575 -0.217 1.342
S -0.811 1.867 -0.984
C -1.493 2.430 0.580
H -0.744 -2.693 0.621
H 0.964 -2.725 -0.005
H -1.763 -0.172 -1.406
H 1.726 -0.739 -1.377
H 0.502 -0.035 -2.476
H 2.312 -0.735 0.729
H 0.597 -1.376 1.082
H 1.854 -0.076 2.378
H -2.288 3.129 0.332
H -1.889 1.588 1.140
H -0.720 2.924 1.159

20
product, 68 kJ/mol relative to the reactant
C -0.035 -2.047 0.538
C -0.251 -0.989 -0.498
O -1.494 -1.155 -1.109
C 0.915 -0.501 -1.322
C 0.280 0.408 -0.282
N 0.904 0.756 0.967
C 2.172 0.770 1.018
S -0.698 1.746 -0.934
C -1.893 1.900 0.410
H -0.822 -2.002 1.288
H -0.062 -3.027 0.063
H -1.698 -0.328 -1.565
H 1.889 -0.915 -1.106
H 0.736 -0.269 -2.363
H 2.811 0.521 0.169
H 0.925 -1.925 1.034
H 2.649 1.055 1.949
H -2.538 2.739 0.163
H -2.486 0.992 0.496
H -1.370 2.097 1.340

Changing bonds at start, saddle and product (Å; atoms numbered as listed): C7–H16 1.09, 1.54, 2.97; C1–H16 3.07, 1.28, 1.09; C2–C5 2.49, 2.15, 1.51